Calculated relative energies of isomers, kcal/mol (electronic energies, gas phase; best shapes found; ±0.6 kcal/mol)

| isomer | energy |
|---|---|
| CC(O)(F)NNC=S | 0.0 |
| CC(O)(F)N(N)C=S | 0.1 |
| C[C@@](O)(F)N1N[C@H]1S | 20.2 |
| CC(O)(F)[N-]/[NH+]=C/S | 26.0 |

| isomer | energy |
|---|---|
| O=C1C=CC([O-])=CC1(F)OC(F)(F)F | 0.0 |
| O=C1C=CC([O-])(F)C(OC(F)(F)F)=C1 | 1.3 |
| O=C1C(OC(F)(F)F)=CC([O-])=CC1F | 6.1 |